Addition: 10 computed examples (gas phase, electronic energies; relative to separate molecules; closed-shell steps only; ±0.8 kcal/mol)

(reaction energy, barrier; kcal/mol)
C=CC(Br)CS.NC1=NOCC1 → NC1(C/C=C(/Br)CS)CCON1: -6.3, 43.0
C=C(O)P(C)N.C=NNCC → CCNN(C)CC(=O)P(C)N: -18.8, 39.5
COc1nnsc1C.PC1C=CC1 → C=C1SN=N[C@@]1(OC)[C@@H]1CC[C@H]1P: -9.0, 41.5
C/C=C\SP.C=NC(C)CS → C/C(CS)=N\CC(C)CSP: -28.4, 32.8
OCC(O)Br.S=CCC1C=C1 → O[C@@H](Br)CO[C@H](S)CC1C=C1: -12.9, 32.3
CC1=CC=CC1.COC#CBr → C=C1CC=CC1/C(=C/Br)OC: -46.8, 28.9
NC1=CCC=C1.PNCC=S → NC1=CC(N(P)CC=S)CC1: -15.7, 37.5
O=C(S)C(=O)Cl.O=C1C(F)=C1S → O=C1C(=S)[C@@]1(F)[C@@](O)(Cl)C(=O)S: 4.0, 36.8
C=CC=C=NN.NC(N)C(=O)S → C=C/C=C/N(N)C(N)(N)C(=O)S: -28.1, 31.3
C/N=C(/F)CF.CC1=C(F)NO1 → CN([C@@H](F)CF)[C@]1(C)ON=C1F: -33.8, 38.1